Computed activation energies (gas phase, electronic energies; ±0.4 kcal/mol)

reaction, barrier (kcal/mol)
C/C=N/NCF -> F.[CH]N/N=C/C | 43.7
C/C=N/NCF -> C=N/N=C/C.F | 46.0
C/C=N/NCF -> CC#N.NCF | 65.6
C/C=N/NCF -> C=CNNCF | 70.4
C/C=N/NCF -> CC/N=N/CF | 73.2